Calculated barriers for different R in [R]c1ccco1 with methanethiol (addition) (electronic energies, gas phase; relative to separate molecules; closed-shell steps only; lowest routes found)

R = 4-pyridyl: CS.c1coc(-c2ccncc2)c1 → CSC1(c2ccncc2)CC=CO1

barrier, reaction energy (kcal/mol)
cyclobutyl: 47 ± 1, -6 ± 1
carboxymethyl: 48 ± 1, -7 ± 1
hydroxymethyl: 49 ± 1, -9 ± 1
dihydroxyboryl: 50 ± 1, -1 ± 1
H: 50 ± 1, -6 ± 1
oxiranyl: 51 ± 1, -6 ± 1
dimethylphosphino: 51 ± 1, -4 ± 1
difluoromethyl: 51 ± 1, -8 ± 1
methoxycarbonyl: 51 ± 1, -3 ± 1
bromo: 52 ± 1, -11 ± 1
4-pyridyl: 53 ± 2, -3 ± 1
carboxy: 56 ± 1, -2 ± 1